[1,3] hydrogen shift: 15 computed examples (gas phase, no zero-point energy; closed-shell steps only; machine-learned potential, ±0.6 kcal/mol)

(barrier, reaction energy; kcal/mol)
- CCO[C@](N)(SC)[C@H](C)[SiH3] → CCOC([NH3+])(SC)[C-](C)[SiH3]: 67, 56
- CC[SiH](F)CN → CC[Si-](F)C[NH3+]: 60, 52
- CCC(CC)C(=O)P(O)S → CCC(CC)C(=O)P([OH2+])[S-]: 36, 23
- C/C=C(\C)OC(C)=C=C=CN → C/C=C(\C)OC(C)=C=CC=N: 54, -10
- N=C(S)C1(O)CCO1 → NC(=S)C1(O)CCO1: 60, -12
- COCC(F)=S → CO/C=C(\F)S: 61, 8
- CC(C)C(=S)CC(=N)O → CC(C)C(=S)CC(N)=O: 35, -14
- O=C(S)[C@H]1CC[C@@H]1CCl → OC(=S)[C@H]1CC[C@@H]1CCl: 32, 3
- CC(C=N)OC(N)=C=NO → CC(C=N)OC(=N)/C=N/O: 35, -31
- O=C(S)[C@H]1CC[C@@H]1CCl → O/C(S)=C1\CCC1CCl: 73, 19
- CN[C@H](C)C#C[C@@H](F)C=O → CNC(C)C#C/C(F)=C\O: 72, 3
- NO/C(CC(=O)S)=C(/N)C=O → NO/C(CC(O)=S)=C(/N)C=O: 39, 5
- COC#CC(N)CC=O → COC#CC(N)/C=C/O: 71, 10
- CCC(CC)C(=O)P(O)S → CCC(CC)C(=O)P([O-])[SH2+]: 49, 36
- CC(O)C(=O)SCBr → C/C(O)=C(\O)SCBr: 76, 13